Computed barriers for different R in [R]CC=O with hydroxylamine (addition) (gas phase, electronic energies; relative to separate molecules; lowest routes found; ±0.5 kcal/mol)

R = 4-aminophenyl: NO.Nc1ccc(CC=O)cc1 → Nc1ccc(CC(O)NO)cc1

| R | barrier (kcal/mol) | reaction energy (kcal/mol) |
|---|---|---|
| trifluoromethoxy | 24 | -19 |
| fluoro | 24 | -18 |
| cyano | 26 | -20 |
| 4-aminophenyl | 27 | -17 |
| H | 29 | -18 |
| tert-butyl | 29 | -16 |
| methylthio | 31 | -15 |